Computed reactions and barriers (gas phase, no zero-point energy; products apart; closed-shell steps only)

C=C(C)[C:1](CC(=N)C[OH:3])=[O:2] → C=C(C)[C:1]1([OH:2])CC(=N)C[O:3]1 (rearrangement): broken O3–H4; formed C1–O3, O2–H4; activation energy 41 ± 1 kcal/mol, energy change -1 ± 1 kcal/mol

O=C(C[C:3](CO)=[NH:4])C(=[CH2:1])[CH3:2] → O=C1C[C:3](CO)([NH2:4])[CH2:1]C1=[CH2:2] (rearrangement): broken C2–H5; formed C1–C3, N4–H5; activation energy 56 ± 1 kcal/mol, energy change -9 ± 1 kcal/mol

C[C:2](C(=O)CC(CO)=[NH:3])=[CH2:1] → C[C:2]1([CH3:1])C(=O)CC(CO)=[N:3]1 (rearrangement): broken N3–H4; formed C1–H4, C2–N3; activation energy 78 ± 1 kcal/mol, energy change -18 ± 1 kcal/mol

C[C:2](C(=O)CC(CO)=[NH:3])=[CH2:1] → C[CH:2]1C(=O)CC(CO)=[N:3][CH2:1]1 (rearrangement): broken N3–H4; formed C1–N3, C2–H4; activation energy 81 ± 1 kcal/mol, energy change -15 ± 1 kcal/mol

C=C(C)C(=O)C[C:1](=N)[CH2:2][OH:3] → C=C(C)C(=O)C[CH:1]=N.[CH2:2]=[O:3] (loss of formaldehyde): broken C1–C2, O3–H4; formed C1–H4; activation energy 105 ± 1 kcal/mol, energy change 24 ± 1 kcal/mol

---

C[PH:1]NC#[C:2]N → C/[P:1]=[NH+]/[C-]=[CH:2]/N ([1,4] hydrogen shift): broken P1–H3; formed C2–H3; activation energy 37 ± 1 kcal/mol, energy change 16 ± 1 kcal/mol

N[C:4]#C[NH:3][PH:2][CH3:1] → N[CH:4]=C=[NH:3].[CH2:1]=[PH:2] (fragmentation): broken C1–H5, P2–N3; formed C4–H5; activation energy 40 ± 1 kcal/mol, energy change 25 ± 1 kcal/mol

C[PH:1][NH:2]C#[C:3]N → C[PH:1][C:3](N)=C=[NH:2] ([1,3] shift of a group): broken P1–N2; formed P1–C3; activation energy 53 ± 1 kcal/mol, energy change -8 ± 1 kcal/mol

N[C:3]#CN[PH:2][CH3:1] → N/[C:3](=[C-]/[NH+]=[PH:2])[CH3:1] ([1,4] shift of a group): broken C1–P2; formed C1–C3; activation energy 70 ± 1 kcal/mol, energy change 16 ± 1 kcal/mol

CPNC#[C:1][NH2:2] → CPN[C][CH:1]=[NH:2] ([1,2] hydrogen shift): broken N2–H3; formed C1–H3; activation energy 73 ± 1 kcal/mol, energy change 13 ± 1 kcal/mol

---

C[C@@]1(N)C[C@@H:1]([Cl:2])[CH2:3]1 → CC1(N)C[CH:1]=[CH:3]1.[ClH:2] (loss of hydrogen chloride): broken C1–Cl2, C3–H4; formed Cl2–H4; activation energy 61 ± 1 kcal/mol, energy change 25 ± 1 kcal/mol

C[C@:1]1([NH2:2])C[C@H](Cl)[CH2:3]1 → C[C:1](CC(Cl)[CH3:3])=[NH:2] (rearrangement): broken C1–C3, N2–H4; formed C3–H4; activation energy 64 ± 2 kcal/mol, energy change -11 ± 1 kcal/mol

C[C@:1]1([NH2:2])C[C@H](Cl)[CH2:3]1 → C[C:1]1=[CH:3]C(Cl)C1.[NH3:2] (loss of ammonia): broken C1–N2, C3–H4; formed N2–H4; activation energy 69 ± 1 kcal/mol, energy change 20 ± 1 kcal/mol

Cl[C@H]1C[C@:2]([CH3:1])([NH2:3])C1 → ClC1C[C:2](=[CH2:1])C1.[NH3:3] (loss of ammonia): broken C1–H4, C2–N3; formed N3–H4; activation energy 79 ± 1 kcal/mol, energy change 20 ± 1 kcal/mol

---

O=[C:1](C1=[N:4]C1)[CH2:2][OH:3] → O=[C:1]=C1C[NH:4]1.[CH2:2]=[O:3] (loss of formaldehyde): broken C1–C2, O3–H5; formed N4–H5; activation energy 45 ± 1 kcal/mol, energy change 35 ± 1 kcal/mol

O=C(C[OH:1])[C:2]1=[N:3]C1 → O=C1C[O:1][C:2]12C[NH:3]2 (rearrangement): broken O1–H4; formed O1–C2, N3–H4; activation energy 60 ± 1 kcal/mol, energy change 0 ± 1 kcal/mol

O=C(C[OH:1])[C:2]1=N[CH2:3]1 → O=C1C[O:1]/[C:2]1=N\[CH3:3] (rearrangement): broken O1–H4, C2–C3; formed O1–C2, C3–H4; activation energy 66 ± 1 kcal/mol, energy change -18 ± 1 kcal/mol

O[CH2:2]C(C1=NC1)=[O:1] → O/[CH:2]=C(\C1=NC1)[OH:1] ([1,3] hydrogen shift): broken C2–H3; formed O1–H3; activation energy 73 ± 1 kcal/mol, energy change 3 ± 1 kcal/mol

OCC(C1=N[CH2:2]1)=[O:1] → OC/C(=C1N=[CH:2]\1)[OH:1] ([1,5] hydrogen shift): broken C2–H3; formed O1–H3; activation energy 87 ± 1 kcal/mol, energy change 22 ± 1 kcal/mol

---

C1C2[P:2]([OH:1])[N:3]12 → C1C([P:2]=[O:1])[NH:3]1 (rearrangement): broken O1–H4, P2–N3; formed N3–H4; activation energy 36 ± 1 kcal/mol, energy change -3 ± 1 kcal/mol

C1N2[P:2]([OH:1])[CH:3]12 → C1N([P:2]=[O:1])[CH2:3]1 (rearrangement): broken O1–H4, P2–C3; formed C3–H4; activation energy 44 ± 1 kcal/mol, energy change -19 ± 1 kcal/mol

O[P:1]1[CH:2]2[CH2:3][N:4]12 → O/[P:1]=[CH:2]/[N:4]=[CH2:3] (rearrangement): broken P1–N4, C2–C3; activation energy 45 ± 1 kcal/mol, energy change -7 ± 1 kcal/mol

O[P:1]1C2[CH2:2][N:3]21 → O[PH:1]C1[CH:2]=[N:3]1 (rearrangement): broken P1–N3, C2–H4; formed P1–H4; activation energy 60 ± 1 kcal/mol, energy change 16 ± 1 kcal/mol

C1[CH:3]2[P:2]([OH:1])[N:4]12 → C1[CH:3]([OH:1])[P:2]=[N:4]1 (rearrangement): broken O1–P2, C3–N4; formed O1–C3; activation energy 64 ± 1 kcal/mol, energy change 12 ± 1 kcal/mol

O[P:1]1N2[CH:2]1[CH2:3]2 → O[PH:1]N1[CH:2]=[CH:3]1 (rearrangement): broken P1–C2, C3–H4; formed P1–H4; activation energy 71 ± 1 kcal/mol, energy change 45 ± 1 kcal/mol

---

C[O:1]/[C:2](=C/N)[NH2:3] → C[OH:1].NC=[C:2]=[NH:3] (loss of methanol): broken O1–C2, N3–H4; formed O1–H4; activation energy 64 ± 1 kcal/mol, energy change 32 ± 1 kcal/mol